Calculated reaction path (electronic energies, gas phase; ±0.6 kcal/mol)

C/C(N)=C(\O)CC#N → C=C=N.CC(N)=C=O

16
reactant, positions in Å
C -2.11 0.60 0.09
C -0.82 -0.13 -0.13
N -0.84 -1.44 -0.71
C 0.37 0.38 0.19
O 0.46 1.62 0.75
C 1.65 -0.41 -0.05
C 2.83 0.34 0.38
N 3.71 0.99 0.75
H -1.94 1.58 0.53
H -2.77 0.04 0.75
H -2.64 0.74 -0.86
H -1.28 -1.42 -1.62
H -1.40 -2.07 -0.14
H 1.38 1.84 0.92
H 1.62 -1.36 0.49
H 1.75 -0.65 -1.10

16
transition state, 58 kcal/mol above the reactant
C -2.18 0.63 0.09
C -0.85 -0.05 -0.10
N -0.80 -1.36 -0.67
C 0.25 0.62 0.29
O 0.59 1.68 0.78
C 1.79 -0.69 -0.16
C 2.68 0.20 0.31
N 3.12 1.20 0.79
H -2.06 1.61 0.53
H -2.83 0.03 0.74
H -2.69 0.74 -0.87
H -1.23 -1.36 -1.59
H -1.35 -2.01 -0.11
H 2.25 1.79 0.98
H 1.57 -1.56 0.45
H 1.71 -0.82 -1.23

16
product, 45 kcal/mol relative to the reactant
C -2.76 0.82 0.13
C -1.37 0.26 0.00
N -1.10 -1.03 -0.54
C -0.33 0.97 0.40
O 0.56 1.63 0.76
C 2.65 -1.20 -0.32
C 3.12 -0.09 0.21
N 3.65 0.90 0.70
H -2.75 1.82 0.57
H -3.37 0.18 0.76
H -3.24 0.89 -0.85
H -1.42 -1.10 -1.50
H -1.55 -1.76 -0.00
H 2.99 1.63 0.96
H 2.36 -2.02 0.32
H 2.51 -1.26 -1.38

Changing bonds at start, saddle and product (Å; atoms numbered as listed): C4–C6 1.52, 2.07, 3.75; O5–H14 0.96, 1.67, 2.44; N8–H14 2.48, 1.08, 1.02